[3,3] sigmatropic shift, calculated (gas phase, electronic energies; closed-shell steps only; machine-learned potential)

(barrier, reaction energy; kcal/mol)
C#COC(C)=C=C | CC#CCC=C=O | 19 ± 1 | -42 ± 1
C=C(O)N1CC1=C=C=O | C=C1N=C(O)CC1=C=O | 25 ± 2 | -63 ± 1
C=CC(C)(F)O/C=C/C | C/C(F)=C\CC(C)C=O | 37 ± 1 | -12 ± 1
C=C(C)C(C)N(CC)C(=C)C | C/C=C(/C)CC/C(C)=N/CC | 38 ± 1 | -10 ± 1
CC(N)(O)/C(=C/S)CCN=N | C=NN[C@H](S)C(=C)[C@](C)(N)O | 44 ± 1 | 5 ± 1
C=CNSC(=O)C(=C)C | C=C(C)C(=S)OCC=N | 47 ± 1 | 1 ± 1
CC1=C=C(Br)CCC=N1 | C=CN1C(C)=C1C(=C)Br | 50 ± 1 | 39 ± 1
N/C=C1/CNC=C(S)C(=O)O1 | N[C@H]1C(=O)CN[C@H]1C(S)=C=O | 51 ± 1 | 6 ± 1
C=CCC1C=N1 | C=CCN1C=C1 | 55 ± 1 | 39 ± 1
C=C1C(=C)C(C)OC1=O | C=C1C(=O)OC/C1=C/C | 78 ± 2 | 3 ± 1